Computed reactions, easiest found (gas phase, no zero-point energy; products apart; machine-learned potential, ±0.6 kcal/mol)

{"reactant": "C/C(N)=C(\\Br)C(=O)Cl", "reactions_kcal_mol": [{"product": "CC(=N)C(Br)=C=O.Cl", "reaction_energy": 32.9, "barrier": 29.0, "type": "loss of hydrogen chloride"}, {"product": "CC(=N)C(Br)C(=O)Cl", "reaction_energy": 8.7, "barrier": 57.7, "type": "[1,3] hydrogen shift"}]}